Easiest reactions found, calculated (gas phase, no zero-point energy; reactants and products apart; closed-shell steps only; machine-learned potential)

COC/C=N\C(C)=O

| product | barrier (eV) | reaction energy (eV) | kind |
|---|---|---|---|
| CO/C=C/N=C(/C)O | 1.38 ± 0.02 | 0.10 ± 0.02 | [1,5] hydrogen shift |
| COC1COC(C)=N1 | 2.32 ± 0.03 | -0.49 ± 0.02 |  |
| C=CNC(C)=O.C=O | 2.33 ± 0.03 | -0.02 ± 0.02 | loss of formaldehyde |
| CC1=NCCOCO1 | 2.69 ± 0.03 | -0.27 ± 0.02 |  |
| C=C(O)/N=C\COC | 3.05 ± 0.03 | 0.78 ± 0.02 | [1,3] hydrogen shift |


C[Si](C)(C)c1ccc(F)cc1

| product | barrier (eV) | reaction energy (eV) | kind |
|---|---|---|---|
| C[Si](C)(C)c1cccc(F)c1 | 3.93 ± 0.03 | 0.00 ± 0.03 |  |
| C.C=[Si](C)c1ccc(F)cc1 | 4.13 ± 0.03 | 2.19 ± 0.03 | loss of methane |
| C[Si](C)(C)C1=C[C@H]2[C@H]3[C@@H]1[C@]32F | 4.27 ± 0.03 | 3.34 ± 0.03 |  |
| C[Si](C)(C)[C@@]12[C@H]3[C@@H]1C(F)=C[C@H]32 | 4.46 ± 0.03 | 3.11 ± 0.03 |  |


CC(=O)Cc1cccc(NC(C)=O)c1

| product | barrier (eV) | reaction energy (eV) | kind |
|---|---|---|---|
| C.CC(=O)Cc1cccc(N=C=O)c1 | 3.66 ± 0.04 | 0.70 ± 0.04 | loss of methane |
| CC(=O)CC1=CC=CC2=N[C@H](C)O[C@@H]12 | 4.09 ± 0.10 | 1.74 ± 0.04 |  |


CC(=O)Nc1ccccc1.NN

| product | barrier (eV) | reaction energy (eV) | kind |
|---|---|---|---|
| CC(O)(NN)Nc1ccccc1 | 1.65 ± 0.04 | -0.04 ± 0.04 | addition |
| CC(=O)NC1=CC(NN)CC=C1 | 2.74 ± 0.04 | 0.57 ± 0.04 | addition |
| CC(=O)NC1=CCC(NN)C=C1 | 3.02 ± 0.04 | 0.66 ± 0.04 | addition |


CBC.c1ccccc1

| product | barrier (eV) | reaction energy (eV) | kind |
|---|---|---|---|
| CB(C)C1C=CCC=C1 | 1.85 ± 0.03 | 0.14 ± 0.03 | addition |
| CB[C@H]1C=CC=C[C@H]1C | 2.13 ± 0.03 | 0.55 ± 0.03 |  |
| CBCC1C=CCC=C1 | 2.91 ± 0.03 | 0.62 ± 0.03 | addition |


C=C=C1CC1F

| product | barrier (eV) | reaction energy (eV) | kind |
|---|---|---|---|
| C=C=C(F)C=C | 2.57 ± 0.09 | -0.81 ± 0.02 |  |
| C=C=C=C(C)F | 2.59 ± 0.09 | -0.60 ± 0.02 |  |
| FC1CC#CC1 | 2.97 ± 0.02 | 1.03 ± 0.02 | [1,3] shift of a group |
| C=C=C1C=C1.F | 3.27 ± 0.02 | 1.37 ± 0.02 | loss of hydrogen fluoride |
| C#CC1=CC1.F | 3.33 ± 0.02 | 1.04 ± 0.02 | loss of hydrogen fluoride |


CC(=O)/N=C\CN

| product | barrier (eV) | reaction energy (eV) | kind |
|---|---|---|---|
| C/C(O)=N/C=C/N | 1.44 ± 0.02 | 0.14 ± 0.02 | [1,5] hydrogen shift |
| C.O=C1N=CCN1 | 3.27 ± 0.02 | -0.28 ± 0.02 | loss of methane |


C=CCc1ccccc1.N

| product | barrier (eV) | reaction energy (eV) | kind |
|---|---|---|---|
| CC(N)Cc1ccccc1 | 2.34 ± 0.03 | -0.80 ± 0.03 | addition |
| NCCCc1ccccc1 | 2.40 ± 0.03 | -0.66 ± 0.03 | addition |
| C=CCC1=CC=CCC1N | 3.07 ± 0.03 | 0.79 ± 0.03 | addition |
| C=CCC1=CC(N)CC=C1 | 3.09 ± 0.03 | 0.83 ± 0.03 | addition |
| C=CC[C@H]1C=CC=C[C@@H]1N | 3.20 ± 0.03 | 0.91 ± 0.03 | addition |